Lowest calculated barriers found (electronic energies, gas phase; reactants and products apart; ±0.6 kcal/mol)

COOCC(=O)OC.NN

| product | barrier (kcal/mol) | reaction energy (kcal/mol) | kind |
|---|---|---|---|
| COOCC(O)(NN)OC | 35.2 | -4.7 | addition |

* * *

CO[SiH2]C(=O)CO

| product | barrier (kcal/mol) | reaction energy (kcal/mol) | kind |
|---|---|---|---|
| C[O+]=[SiH-].O=CCO | 52.4 | 40.5 |  |
| CO/[SiH]=C(/O)CO | 63.4 | 33.7 | [1,3] hydrogen shift |
| CO[SiH2]C(=O)C=O.[H][H] | 103.1 | 30.5 | loss of hydrogen |

* * *

O=C(F)O[C@@H]1C[C@@H]1F

| product | barrier (kcal/mol) | reaction energy (kcal/mol) | kind |
|---|---|---|---|
| C=CC(F)OC(=O)F | 49.5 | -16.1 |  |
| O=C(F)OC/C=C\F | 51.9 | -12.6 |  |
| FC1C=C1.O=C(O)F | 54.5 | 28.4 |  |
| C/C(=C/F)OC(=O)F | 72.7 | -11.0 |  |
| C=C(CF)OC(=O)F | 72.9 | -10.1 |  |
| F.O=C(F)OC1C=C1 | 75.7 | 26.7 | loss of hydrogen fluoride |